Substituent effects on [R]C#C with methanol (addition), computed (electronic energies, gas phase; relative to separate molecules; lowest routes found; ±1.8 kJ/mol)

R = trifluoromethoxy: C#COC(F)(F)F.CO → C=C(OC)OC(F)(F)F

| R | barrier (kJ/mol) | reaction energy (kJ/mol) |
|---|---|---|
| cyclobutyl | 197 | -146 |
| methylthio | 186 | -144 |
| cyano | 189 | -143 |
| trifluoromethoxy | 153 | -204 |
| dimethylphosphino | 218 | -127 |
| 4-methylphenyl | 194 | -141 |
| bromo | 171 | -168 |